Calculated reactions, lowest barriers found (gas phase, no zero-point energy; products apart; from a machine-learned potential)

Start: [C-]#[N+]C[SiH3]

| product | barrier (kcal/mol) | reaction energy (kcal/mol) | kind |
|---|---|---|---|
| N#CC[SiH3] | 36.5 ± 0.3 | -26.3 ± 0.3 | [1,2] shift of a group |
| [SiH3]C1C=N1 | 63.2 ± 0.3 | +22.4 ± 0.3 |  |
| [CH2-][N+]#C[SiH3] | 68.0 ± 0.3 | +22.3 ± 0.3 | [1,3] shift of a group |
| [C-]#[N+][SiH2]C | 72.2 ± 0.3 | -36.5 ± 0.3 |  |


Start: [C-]#[N+]CC(C)=O

| product | barrier (kcal/mol) | reaction energy (kcal/mol) | kind |
|---|---|---|---|
| CC(=O)CC#N | 39.0 ± 0.4 | -23.2 ± 0.4 | [1,2] shift of a group |
| CC(=O)C1=NC1 | 58.3 ± 0.5 | +19.5 ± 0.4 |  |
| CC(=O)C1C=N1 | 58.8 ± 0.4 | +17.4 ± 0.4 |  |
| [C-]#[N+]/C=C(\C)O | 63.7 ± 0.4 | +7.7 ± 0.4 | [1,3] hydrogen shift |
| CC1C=N[C]O1 | 66.7 ± 0.4 | +35.2 ± 0.4 |  |
| [C-]#[N+]CC(=C)O | 71.4 ± 0.4 | +11.6 ± 0.4 | [1,3] hydrogen shift |


Start: [C-]#[N+]C[Si](C)(C)C

| product | barrier (kcal/mol) | reaction energy (kcal/mol) | kind |
|---|---|---|---|
| C[Si](C)(C)CC#N | 36.5 ± 0.5 | -26.4 ± 0.5 | [1,2] shift of a group |
| C[Si](C)(C)C1C=N1 | 63.9 ± 0.5 | +24.0 ± 0.5 |  |
| C.[C-]#[N+]C[Si](=C)C | 97.2 ± 0.5 | +55.0 ± 0.5 | loss of methane |


Start: [C-]#[N+]Cc1cccs1

| product | barrier (kcal/mol) | reaction energy (kcal/mol) | kind |
|---|---|---|---|
| N#CCc1cccs1 | 37.4 ± 0.6 | -23.7 ± 0.6 | [1,2] shift of a group |
| C1=NC1c1cccs1 | 57.2 ± 0.6 | +17.3 ± 0.6 |  |
| C=C1C=CC(C#N)S1 | 60.7 ± 0.6 | -5.3 ± 0.6 | [2,5] sigmatropic shift |
| C1=NCc2sccc21 | 66.0 ± 0.6 | -17.6 ± 0.6 |  |
| C=C1SC=CC1C#N | 75.4 ± 2.1 | -2.6 ± 0.6 | [2,3] sigmatropic shift |
| c1csc(C2=NC2)c1 | 77.7 ± 0.6 | +12.1 ± 0.6 |  |


Start: [C-]#[N+]COC(F)(F)F

| product | barrier (kcal/mol) | reaction energy (kcal/mol) | kind |
|---|---|---|---|
| N#CCOC(F)(F)F | 39.6 ± 0.6 | -19.7 ± 0.6 | [1,2] shift of a group |
| FC(F)(F)OC1C=N1 | 59.5 ± 0.6 | +14.7 ± 0.6 |  |
| C=N[C]OC(F)(F)F | 72.6 ± 0.6 | +25.6 ± 0.6 | [1,3] shift of a group |
| O=C(F)F.[CH2-][N+]#CF | 73.3 ± 0.6 | +41.2 ± 0.6 |  |
| O=C(F)F.[C-]#[N+]CF | 76.8 ± 0.6 | +9.7 ± 0.6 |  |
| [C-]#[N+]C(F)(F)OCF | 111.2 ± 0.6 | +10.1 ± 0.6 |  |